Calculated reactions and barriers (gas phase, electronic energies)

C/N=C/C(=O)[CH:1]1[CH2:2][S:3]1>>C/N=C/C(=O)/[CH:1]=[CH:2]\[SH:3]
broken C1–S3, C2–H4; formed S3–H4
ΔE -12 ± 2 kJ/mol; barrier 226 ± 9 kJ/mol

C/N=C/C(=O)[CH:1]1[CH2:2][S:3]1>>C/N=C/C(=O)[CH2:1][CH:2]=[S:3]
broken C1–S3, C2–H4; formed C1–H4
ΔE +11 ± 2 kJ/mol; barrier 241 ± 2 kJ/mol

C/N=C/C(=O)[CH:1]1[CH2:2][S:3]1>>C/N=C/C(=O)[C:1](=[CH2:2])[SH:3]
broken C1–H4, C2–S3; formed S3–H4
ΔE +9 ± 2 kJ/mol; barrier 248 ± 9 kJ/mol

C/N=[CH:1]/C(C1CS1)=[O:2]>>CN=[C:1]=C(C1CS1)[OH:2]
broken C1–H3; formed O2–H3
ΔE +97 ± 2 kJ/mol; barrier 296 ± 2 kJ/mol

C/N=C/C(=[O:1])[CH:2]1CS1>>C/N=C/C([OH:1])=[C:2]1/CS1
broken C2–H3; formed O1–H3
ΔE +55 ± 2 kJ/mol; barrier 312 ± 2 kJ/mol